Loss of methylamine, calculated (gas phase, no zero-point energy; products apart; closed-shell steps only; from a machine-learned potential, ±0.6 kcal/mol)

(reaction energy; kcal/mol)
C/C=C(\C)C(O)NC → C/C=C(\C)C=O.CN: 8
CNC(O)(N=N)OC → CN.COC(=O)N=N: 7
CCC(/N=N\C)NC → C=N/N=C/CC.CN: 3
CNC1NC1(C)C → CC1(C)C=N1.CN: 29
C/C=C(\C)C(O)NC → C=C/C(C)=C\O.CN: 19
NCCNC=O → C=NC=O.CN: 38